Isomers, calculated energies in kcal/mol (electronic energies, gas phase; best shapes found; ±0.4 kcal/mol)

N#CCC(O)COB1C=C1 < O[C@H]1CC(B2C=C2)=N[C@@H]1O < OC1CON=C(B2C=C2)C1 < C=[B-]1C=[O+]C2CON=C1C2 < C1=CB1[C@H]1C[C@H]2CON1O2
0.0, 25.0, 56.1, 76.8, 88.1

CCCNC=O < C1CNCOC1 < CC1CNCO1 < C=NCCCO < C=CCNCO < C=NCOCC < [CH2-]/[NH+]=C/CCO < [CH]NCCCO
0.0, 16.9, 17.8, 26.7, 29.8, 34.0, 59.1, 59.9

C=C(C=O)NCC < C/C=N/C(C)=C\O < CC/N=C(/C)C=O < C=CN/C(C)=C\O < CC1=N[C@H](C)[C@@H]1O < C/C=[NH+]/C(C)=C\[O-]
0.0, 1.6, 5.7, 11.8, 12.6, 12.8

NC(C=O)CF < N=C(CO)CF < N/C(=C\F)CO < NC1(CF)CO1
0.0, 2.2, 5.4, 15.5